[R]C[Si](C)(C)Cl with silane: computed barriers against R (electronic energies, gas phase; relative to separate molecules; lowest routes found; ±2 kJ/mol)

R = methoxy: COC[Si](C)(C)Cl.[SiH4] → COC[SiH](C)C.[SiH3]Cl

barrier, kJ/mol
C[Si](C)(Cl)CC(N)=O.[SiH4] → C[SiH](C)CC(N)=O.[SiH3]Cl: 209
C[Si](C)(C)Cl.[SiH4] → C[SiH](C)C.[SiH3]Cl: 199
C[Si](C)(Cl)CCCl.[SiH4] → C[SiH](C)CCCl.[SiH3]Cl: 201
C[Si](C)(Cl)CCO.[SiH4] → C[SiH](C)CCO.[SiH3]Cl: 205
CCC[Si](C)(C)Cl.[SiH4] → CCC[SiH](C)C.[SiH3]Cl: 199
C[Si](C)(Cl)CN.[SiH4] → C[SiH](C)CN.[SiH3]Cl: 197
COC[Si](C)(C)Cl.[SiH4] → COC[SiH](C)C.[SiH3]Cl: 189
CC(C)(C)C[Si](C)(C)Cl.[SiH4] → C[SiH](C)CC(C)(C)C.[SiH3]Cl: 202
C[Si](C)(Cl)CS.[SiH4] → C[SiH](C)CS.[SiH3]Cl: 200
C=CCC[Si](C)(C)Cl.[SiH4] → C=CCC[SiH](C)C.[SiH3]Cl: 198